Calculated relative energies of isomers, kcal/mol (electronic energies, gas phase; best shapes found)

isomer,energy
CC(=O)OCC(=O)N=[N+]=[N-],0.0
CC(=O)OC/N=N\N=C=O,15.9 ± 0.7
CC(=O)OCc1nnno1,16.0 ± 0.7
CC(=O)O/C=C(/O)N=[N+]=[N-],23.3 ± 0.7
CC1(O)OC=C(N=[N+]=[N-])O1,29.7 ± 0.7

isomer,energy
C=C(/N=C/C)C(N)O,0.0
C[C@H]1CC([C@H](N)O)=N1,3.3 ± 0.6
C[C@H]1C[C@]2(N1)N[C@@H]2O,24.7 ± 0.6

isomer,energy
C1=C[C@@H]2CC[C@H]1C2,0.0
CCC1=CC=CC1,0.4 ± 0.3
CCC1C=CC=C1,3.0 ± 0.3

isomer,energy
O[C@H]1ONC[C@]1(O)F,0.0
O=CC(O)(F)CNO,8.2 ± 0.6
O=NCC(O)(F)[CH-][OH2+],94.3 ± 0.6

isomer,energy
CNC(=O)Cl,0.0
CC(=O)NCl,28.2 ± 0.3
C/C(O)=N\Cl,31.3 ± 0.3
C=C(O)NCl,49.4 ± 0.4

isomer,energy
C=NC(=C=C=S)C#CC,0.0
C=CC1=C(N=C)C1=C=S,19.3 ± 0.6
C=NC1=C=C(C)SC#C1,30.4 ± 0.6
C#[N+]C(=C=CC)C#C[S-],48.7 ± 2.1